Easiest computed reactions found for COC(=O)CC(=O)O, by partner (electronic energies, gas phase; reactants and products apart)

| partner | products | barrier (kcal/mol) | reaction energy (kcal/mol) |
|---|---|---|---|
| formic acid | COC(=O)CC(=O)OC(O)O | 13.9 ± 0.4 | 0.7 ± 0.4 |
| dimethylamine | C=C(O)OC.CNC.O=C=O | 16.8 ± 0.8 | 18.2 ± 0.8 |
| methyl vinyl ether | COC(=O)CC(=O)OC(C)OC | 25.6 ± 0.5 | -19.9 ± 0.5 |
| hydroxylamine | COC(=O)CC(O)(O)NO | 29.1 ± 0.7 | -4.3 ± 0.7 |
| hydrogen fluoride | COC(O)(F)CC(=O)O | 32.4 ± 0.6 | -2.1 ± 0.6 |
| hydrogen chloride | COC(=O)CC(=O)Cl.O | 34.0 ± 0.6 | 10.5 ± 0.6 |
| cyclopentadiene | COC(=O)C[C@@]1(O)O[C@@H]2C=C[C@H]1C2 | 35.0 ± 0.5 | 3.8 ± 0.5 |
| pyrrole | COC(=O)CC(=O)OC1C=CNC1 | 35.1 ± 0.9 | 8.8 ± 0.9 |
| phenol | COC(=O)CC(O)(O)C1C=CC=CC1=O | 37.1 ± 0.7 | 13.6 ± 0.6 |